Computed activation energies (electronic energies, gas phase; ±0.6 kcal/mol)

From CC(=O)N=C=NCN
→ C=N.CC(=O)NC#N: barrier 25.3 kcal/mol
→ C/C([O-])=N/C#N.C=[NH2+]: barrier 26.3 kcal/mol
→ C=C=O.N=C=NCN: barrier 74.1 kcal/mol
→ C=C(O)N=C=NCN: barrier 75.8 kcal/mol

From C[C@H]1CC(=S)[C@@H]1F
→ C=CC/C(S)=C\F: barrier 39.3 kcal/mol
→ C[C@H]1C=C(S)[C@@H]1F: barrier 58.1 kcal/mol
→ CC1=CC(=S)C1.F: barrier 66.9 kcal/mol

From C=C(CC)SCC
→ C=C.CCC(C)=S: barrier 47.2 kcal/mol